Lowest calculated barriers found (gas phase, electronic energies; products apart)

{
 "reactant": "C=C[C@@](F)(C=O)[C@@H](C)SC",
 "reactions_ev": [
  {
   "product": "C=C/C(F)=C\\O.C=CSC",
   "barrier": 2.27,
   "reaction_energy": 1.29,
   "error": 0.03
  },
  {
   "product": "C=C/C(F)=C/O.C=CSC",
   "barrier": 2.45,
   "reaction_energy": 1.11,
   "error": 0.03
  },
  {
   "product": "C=C/C(C=O)=C(/C)SC.F",
   "barrier": 2.83,
   "reaction_energy": 0.22,
   "error": 0.03,
   "type": "loss of hydrogen fluoride"
  },
  {
   "product": "C=C/C(F)=C(\\C)SC.C=O",
   "barrier": 2.92,
   "reaction_energy": 1.05,
   "error": 0.03,
   "type": "loss of formaldehyde"
  },
  {
   "product": "C=C=C(C=O)C(C)SC.F",
   "barrier": 3.13,
   "reaction_energy": 0.72,
   "error": 0.03,
   "type": "loss of hydrogen fluoride"
  },
  {
   "product": "C=CC(=C=O)C(C)SC.F",
   "barrier": 3.26,
   "reaction_energy": 0.32,
   "error": 0.03,
   "type": "loss of hydrogen fluoride"
  },
  {
   "product": "C[C@H]1SCCC[C@@]1(F)C=O",
   "barrier": 4.29,
   "reaction_energy": -1.02,
   "error": 0.03
  }
 ]
}


{
 "reactant": "C=C[C@@](F)(CC)[C@@H](C=N)N=O",
 "reactions_ev": [
  {
   "product": "CC/C(F)=C/CO/N=C\\C=N",
   "barrier": 1.33,
   "reaction_energy": -0.45,
   "error": 0.03,
   "type": "[3,3] sigmatropic shift"
  },
  {
   "product": "CC[C@@]1(F)C(C=N)=NO[C@@H]1C",
   "barrier": 2.19,
   "reaction_energy": -1.59,
   "error": 0.03
  },
  {
   "product": "C=C[C@@](F)(CC)C1=NO[C@H]1N",
   "barrier": 2.21,
   "reaction_energy": -0.38,
   "error": 0.03
  },
  {
   "product": "C=C=C(F)CC.N=C/C=N\\O",
   "barrier": 2.5,
   "reaction_energy": 0.92,
   "error": 0.03
  },
  {
   "product": "C/C=C(\\F)C(C=N)N=O.C=C",
   "barrier": 2.69,
   "reaction_energy": 1.16,
   "error": 0.04,
   "type": "loss of ethylene"
  },
  {
   "product": "C=CC(F)(CC)/C(C=N)=N/O",
   "barrier": 2.69,
   "reaction_energy": -0.64,
   "error": 0.03,
   "type": "[1,3] hydrogen shift"
  },
  {
   "product": "C/C=C(\\F)CC.N=C=CN=O",
   "barrier": 2.75,
   "reaction_energy": 0.92,
   "error": 0.09
  },
  {
   "product": "CC[C@]1(F)[C@@H](C)N=C[C@H]1N=O",
   "barrier": 3.44,
   "reaction_energy": -0.74,
   "error": 0.03
  }
 ]
}